Computed reactions, easiest found (electronic energies, gas phase; reactants and products apart; closed-shell steps only)

C/C=C1/OP1C.O=c1o[nH]cc(F)oo1
* CC[C@@]1([C@@]2(F)C=NOC(=O)OO2)OP1C, barrier 1.36 ± 0.05 eV   reaction energy -1.77 ± 0.05 eV  (addition)


C=C=C=C(C)OCC(=O)O
* C=CC#CC.O=CC(=O)O, barrier 2.00 ± 0.02 eV   reaction energy 0.23 ± 0.02 eV
* C=C=C=C(C)OC.O=C=O, barrier 3.44 ± 0.02 eV   reaction energy -0.30 ± 0.02 eV  (loss of carbon dioxide)


NCC(N)C1=NCNN=C1S
* NCC(N)C1=NCNNC1=S, barrier 1.48 ± 0.03 eV   reaction energy -0.26 ± 0.03 eV  ([1,3] hydrogen shift)
* NCC(N)C1=C(S)N=NCN1, barrier 2.29 ± 0.03 eV   reaction energy 0.29 ± 0.03 eV  ([1,5] hydrogen shift)
* NCC(N)/C=N/CNN=C=S, barrier 3.24 ± 0.03 eV   reaction energy 0.64 ± 0.03 eV
* N=CCN.SC1=NNCN=C1, barrier 3.40 ± 0.03 eV   reaction energy 1.06 ± 0.03 eV
* N=CCN.SC1=C=NCNN1, barrier 3.41 ± 0.03 eV   reaction energy 3.07 ± 0.04 eV


CC1=C[C@@H](C)[C@@](N)(Cl)C1=C=N
* CC1=CC(C)C(N)=C1C#N.Cl, barrier 0.52 ± 0.03 eV   reaction energy -0.70 ± 0.03 eV  (loss of hydrogen chloride)
* CC1=C[C@@H](C)[C@@](N)(Cl)[C@@]12C=N2, barrier 2.76 ± 0.03 eV   reaction energy 0.77 ± 0.03 eV
* CC(=C=C=N)[C@@H]1[C@@H](C)[C@@]1(N)Cl, barrier 3.19 ± 0.04 eV   reaction energy 1.70 ± 0.03 eV  ([1,3] shift of a group)
* CC/C=C(/C)C(=C=N)C(=N)Cl, barrier 4.33 ± 0.03 eV   reaction energy 0.52 ± 0.03 eV


O=C1NCCCS1
* OC1=NCCCS1, barrier 1.89 ± 0.02 eV   reaction energy 0.48 ± 0.02 eV  ([1,3] hydrogen shift)
* O=C=NCCCS, barrier 2.81 ± 0.02 eV   reaction energy 0.58 ± 0.02 eV
* O=CNCCC=S, barrier 3.43 ± 0.02 eV   reaction energy 0.94 ± 0.02 eV
* C=CCNC(=O)S, barrier 3.45 ± 0.09 eV   reaction energy 0.77 ± 0.02 eV
* C=CCSC(=N)O, barrier 3.59 ± 0.02 eV   reaction energy 1.22 ± 0.02 eV
* C=CCSC(N)=O, barrier 3.63 ± 0.02 eV   reaction energy 0.51 ± 0.02 eV
* CC1CSC(=O)N1, barrier 4.33 ± 0.02 eV   reaction energy -0.20 ± 0.02 eV
* C=NC(=O)SCC, barrier 4.71 ± 0.02 eV   reaction energy 1.01 ± 0.02 eV


C/C(N=O)=C(/Br)C(=O)CO
* C=C(N=O)/C(Br)=C(\O)CO, barrier 1.59 ± 0.09 eV   reaction energy 0.51 ± 0.09 eV  ([1,5] hydrogen shift)
* C/C(N=O)=C(/Br)C1(O)CO1, barrier 2.50 ± 0.09 eV   reaction energy 0.83 ± 0.09 eV
* C=O.CC(N=O)C(Br)=C=O, barrier 2.61 ± 0.09 eV   reaction energy 1.26 ± 0.09 eV  (loss of formaldehyde)
* C[C@@H](N=O)[C@]1(Br)OCC1=O, barrier 3.05 ± 0.09 eV   reaction energy 0.40 ± 0.09 eV
* C/C(N=O)=C(Br)\C(O)=C/O, barrier 3.10 ± 0.09 eV   reaction energy 0.33 ± 0.09 eV  ([1,3] hydrogen shift)


OC1O[SiH2]OC1=S
* O=CC(=S)O[SiH2]O, barrier 1.76 ± 0.02 eV   reaction energy -0.16 ± 0.02 eV
* S[C@@]12O[SiH2]O[C@@H]1O2, barrier 1.86 ± 0.02 eV   reaction energy 0.90 ± 0.02 eV
* O[SiH2]OC1OC1=S, barrier 2.68 ± 0.03 eV   reaction energy 0.93 ± 0.02 eV
* O=C1S[SiH2]OC1O, barrier 2.72 ± 0.02 eV   reaction energy 0.00 ± 0.02 eV  ([1,3] shift of a group)
* OC1=C(S)O[SiH2]O1, barrier 3.06 ± 0.02 eV   reaction energy 0.46 ± 0.02 eV  ([1,3] hydrogen shift)
* O=C1O[SiH2]OC1=S.[H][H], barrier 3.89 ± 0.02 eV   reaction energy 0.71 ± 0.02 eV  (loss of hydrogen)


CCCC(C)NCC=O
* CCC/C=[NH+]/CC(C)[O-], barrier 3.37 ± 0.03 eV   reaction energy 2.49 ± 0.03 eV  ([1,4] shift of a group)
* CCC[C@@H]1C[C@@H](O)CN1, barrier 3.38 ± 0.03 eV   reaction energy -0.32 ± 0.03 eV
* C/C=N/CC=O.CCC, barrier 4.50 ± 0.03 eV   reaction energy 0.69 ± 0.03 eV